Isomers, calculated energies in kcal/mol (gas phase, electronic energies; best shapes found; machine-learned potential, ±0.6 kcal/mol)

C=C/C=C\[N+](=O)[O-]  0
O=NOC1C=CC1  10
O=[N+]([O-])[C@@H]1[C@H]2C[C@H]21  25
O=NO[C@@H]1[C@H]2C[C@H]21  25
[O-]/[N+](O)=C/C1C=C1  45
[O-]/[N+](O)=C1/[C@@H]2C[C@H]12  53

C[C@@H]1C[C@@](C)(C=O)N[C@@]1(C)N  0
C/C(=N/C=O)[C@H](C)C[C@H](C)N  9
CC(=N)[C@H](C)C[C@](C)(N)C=O  9

CC#CC(F)CN  0
CC#CC(N)CF  1
C=C=[C-]C([NH3+])CF  59

N#C/C=C/C=C/c1ccc(N)cc1  0
N#CC1=CC(c2ccc(N)cc2)C1  15
N#C[C@@H]1[C@H]2[C@@H](c3ccc(N)cc3)[C@@H]12  34
N#C[C@@H]1[C@H]2[C@@H](C3=CCC(=N)C=C3)[C@@H]12  61

CC1=C(N)C=COC1  0
C=C1COCC=C1N  4
NC1=C2COCC1C2  53

CCC(C)(CS)CNC=O  0
C[C@@H]1[C@@H](O)SC[C@]1(C)CN  5
CCC(C)(CN)CSC=O  8
C[C@H](C=O)[C@@](C)(CN)CS  15